Easiest reactions found, calculated (gas phase, electronic energies; ±0.6 kcal/mol)

# C#C[C@@]12C=CO[C@]1(Cl)O2

| product | barrier (kcal/mol) | reaction energy (kcal/mol) |
|---|---|---|
| C#C/C(=C/C=O)C(=O)Cl | 8.9 | -26.7 |
| C#CC1(Cl)OC=CC1=O | 50.1 | -22.9 |